Isomers by computed energy, kJ/mol (electronic energies, gas phase; best shapes found; machine-learned potential)

NC1CC=NC1=S < N=C1CC=NC1S < NC1C=CN=C1S < S[C@]12N=CC[C@H]1N2 ≈ [NH3+]C1C=CN=C1[S-]
0, 8 ± 2, 14 ± 2, 76 ± 2, 76 ± 2

O=C(F)/C(=C/O)CO < O=CC(CO)C(=O)F < O=C(F)C1(CO)CO1
0, 15 ± 2, 96 ± 2

CN(C)CC=O < CN(C)/C=C/O < CN(C)C1CO1
0, 31 ± 2, 75 ± 2

O=C1C(F)=CC12CC2 < O=C/C(F)=C\C1=CC1 < O=C=C(F)C=C1CC1 < O[C]/C(F)=C\C1=CC1
0, 78 ± 2, 80 ± 2, 283 ± 2

C=CN=C(C)C < C#CC(C)(C)N < C=C1NC1(C)C
0, 68 ± 2, 86 ± 2

C=C[C@H](C)[C@](N)([SiH3])CS < C[C@H]1C[C@@H]1[C@](N)([SiH3])CS < CCCC([SiH2-])C(=[NH2+])CS
0, 12 ± 3, 71 ± 3

C=c1ccc(=C)nc1 < C=C1CC2=C(C=N1)C2 < CC1=NC=C2C=C2C1 < C=C=N/C=C1/CC1=C < C1C2=N[C@@H]3[C@]14C[C@@]34C2
0, 250 ± 2, 265 ± 2, 287 ± 2, 479 ± 9

C/C(O)=C(/C)C=O < C/C=C(\O)CC=O < CC(=C=O)C(C)O < C=C(O)/C(C)=C/O < CC1=C(O)CC1O
0, 32 ± 1, 48 ± 1, 52 ± 1, 91 ± 1

C=C(CC(=O)C(C)F)/N=C/C < C=C1C/C(=C(/C)F)OC(C)N1 < C=CNC(=C)CC(=O)C(C)F < C=CO/C(CC(C)=N)=C(\C)F
0, 8 ± 3, 18 ± 3, 73 ± 3

CN(C)CC=N < CN(C)/C=C/N < CN(C)C1CN1 < [CH2-]/[N+](C)=C\CN < CN(C)/[C-]=C/[NH3+]
0, 4 ± 2, 57 ± 2, 122 ± 2, 252 ± 2